Lowest calculated barriers found (gas phase, electronic energies; relative to the pair in contact; products in contact; machine-learned potential)

reactant: BrCC1CCC1.[F-]
product: C=C1CCC1.F.[Br-]
barrier: 2.5 ± 0.5 kcal/mol
reaction energy: -26.1 ± 0.6 kcal/mol

reactant: BrCC1CCC1.[F-]
product: FCC1CCC1.[Br-]
barrier: 4.4 ± 0.5 kcal/mol
reaction energy: -30.1 ± 0.6 kcal/mol

reactant: BrCC1CCC1.[F-]
product: C1C[C@H]2C[C@@H]12.F.[Br-]
barrier: 23.3 ± 0.5 kcal/mol
reaction energy: -15.3 ± 0.6 kcal/mol

reactant: BrCC1CCC1.[F-]
product: [CH2-]CCC(F)CBr
barrier: 54.6 ± 0.5 kcal/mol
reaction energy: 37.6 ± 0.5 kcal/mol

reactant: BrCC1CCC1.[F-]
product: C=CCCCF.[Br-]
barrier: 59.6 ± 0.5 kcal/mol
reaction energy: -36.6 ± 0.5 kcal/mol

reactant: BrCC1CCC1.[F-]
product: C1=CCC1.CBr.[F-]
barrier: 63.3 ± 0.5 kcal/mol
reaction energy: 24.0 ± 0.5 kcal/mol

---

reactant: CBr.[F-]
product: CF.[Br-]
barrier: 0.9 ± 0.2 kcal/mol
reaction energy: -32.4 ± 0.3 kcal/mol

---

reactant: C=C[O-].[SiH3]CBr
product: O=CCC[SiH3].[Br-]
barrier: 4.8 ± 0.5 kcal/mol
reaction energy: -50.6 ± 0.5 kcal/mol

---

reactant: Fc1ccc(CBr)cc1.[CH2-]C#N
product: C=C1C=CC(F)=CC1CC#N.[Br-]
barrier: 11.1 ± 0.8 kcal/mol
reaction energy: -29.9 ± 0.9 kcal/mol

reactant: Fc1ccc(CBr)cc1.[CH2-]C#N
product: CC#N.Fc1c[c-]c(CBr)cc1
barrier: 18.7 ± 0.9 kcal/mol
reaction energy: 13.4 ± 0.8 kcal/mol

reactant: Fc1ccc(CBr)cc1.[CH2-]C#N
product: N#CCC1C=C(CBr)[CH-]C=C1F
barrier: 19.1 ± 0.8 kcal/mol
reaction energy: 7.0 ± 0.8 kcal/mol

---

reactant: CBr.O=N[O-]
product: CON=O.[Br-]
barrier: 9.1 ± 0.6 kcal/mol
reaction energy: -14.4 ± 0.5 kcal/mol

reactant: CBr.O=N[O-]
product: C[N+](=O)[O-].[Br-]
barrier: 45.0 ± 0.4 kcal/mol
reaction energy: -20.8 ± 0.5 kcal/mol

reactant: CBr.O=N[O-]
product: C=[N+]([O-])O.[Br-]
barrier: 55.1 ± 0.3 kcal/mol
reaction energy: -13.8 ± 0.4 kcal/mol

---

reactant: BrCC1CC1.[C-]#N
product: N#CCC1CC1.[Br-]
barrier: 13.3 ± 0.6 kcal/mol
reaction energy: -42.2 ± 0.6 kcal/mol

reactant: BrCC1CC1.[C-]#N
product: [CH2-]C(CBr)CC#N
barrier: 45.5 ± 0.6 kcal/mol
reaction energy: 21.4 ± 0.5 kcal/mol